Reactions found by calculation (gas phase, no zero-point energy; reactants and products apart; from a machine-learned potential, ±3 kJ/mol)

CC(C=[C:4]=O)=[CH2:3].CO[B:1]1C=[C:2]1C>>CO[B:1]1C=[C:2](C)[C:4](=O)C=C(C)[CH2:3]1
broken B1–C2; formed B1–C3, C2–C4
ΔE = -270 kJ/mol, barrier 105 kJ/mol

C=C(C)[CH:3]=C=[O:4].COB1[CH:1]=[C:2]1C>>C=C(C)[C:3]#C[O:4][C@@H:1]1B(OC)[C@H:2]1C
broken C3–H5; formed C1–O4, C2–H5
ΔE = 126 kJ/mol, barrier 217 kJ/mol

COB1C=C1[CH3:1].C[C:3](C=C=O)=[CH2:2]>>COB1C=C1[CH2:1][CH2:2][CH:3](C)C=C=O
broken C1–H4; formed C1–C2, H4–C3
ΔE = -71 kJ/mol, barrier 365 kJ/mol

O=N/C(=C/[CH3:1])C1CC[O:2]1>>[O-]/N=C(/C=[CH2:1])C1CC[OH+:2]1
broken C1–H3; formed O2–H3
ΔE = 187 kJ/mol, barrier 190 kJ/mol

O=N/C(=C/[CH3:1])[CH:2]1CC[O:3]1>>O=N/C(C=[CH2:1])=[CH:2]\CC[OH:3]
broken C1–H4, C2–O3; formed O3–H4
ΔE = -28 kJ/mol, barrier 255 kJ/mol

C/C=C(/N=O)[CH:1]1[CH2:2][CH2:3][O:4]1>>C/C=C(/N=O)[CH:1]=[O:4].[CH2:2]=[CH2:3]
broken C1–C2, C3–O4
ΔE = 34 kJ/mol, barrier 263 kJ/mol

O=N/C(=C/[CH3:1])[CH:2]1OC[CH2:3]1>>O=N/C(C=[CH2:1])=[CH:2]\OC[CH3:3]
broken C1–H4, C2–C3; formed C3–H4
ΔE = -12 kJ/mol, barrier 295 kJ/mol

NC[C:3](OCl)=[S:4].ON[CH:1]1C(Br)=[CH:2]1>>NC[C@@H:3](OCl)[S:4][C@@H:2]1C(Br)=[C:1]1NO
broken C1–H5; formed C2–S4, H5–C3
ΔE = -62 kJ/mol, barrier 146 kJ/mol